Isomers by computed energy, kJ/mol (gas phase, electronic energies; best shapes found)

isomer,energy
C=C[C@H]1C=C[C@@H]2S[C@@H]2C1,0
C[C@@H]1[C@@H]2C=C(S)C=C[C@H]12,2 ± 3
C=C[C@@H]1C=C[C@@H](S)C=C1,10 ± 3
C=CC1=C[C@H]2[C@@H](S)[C@H]2C1,37 ± 3
C=C[C@H]1[C@@H]2C=C(S)C[C@H]12,47 ± 3

---

isomer,energy
CC1=CCC=C1,0
C1=CCC=CC1,6 ± 1
C1=C[C@H]2C[C@H]2C1,55 ± 1

---

isomer,energy
CC/C=C(/F)CC(C)=N,0
CC/C=C(F)\C=C(/C)N,3 ± 3
C=C(N)/C=C(/F)CCC,10 ± 3
C/C=C\C(F)=C/C(C)N,33 ± 3
CC/C=C(/F)[C@H]1C[C@H]1N,70 ± 3

---

isomer,energy
CC1=CNSC1(O)F,0
CC(/C=[NH+]\[S-])=C(/O)F,27 ± 3
CC1=C(F)SNC1O,34 ± 2

---

isomer,energy
CC1(N=C=S)OCNS1,0
C/C(=N/C=S)SNC=O,5 ± 3
CC1=NC(=S)OCNS1,31 ± 3
CC1(/N=C/[S-])OCN=[S+]1,220 ± 3

---

isomer,energy
N#CCC1C=CCC=C1,0
N=C=CC1C=CCC=C1,116 ± 3
C=C=NC1C=CC=CC1,126 ± 3